Easiest reactions found, calculated (gas phase, electronic energies; products apart; machine-learned potential)

Start: CC/C=[NH+]\[BH-](C)C
→ CCCNB(C)C: ΔE -151 ± 2 kJ/mol   activation energy 104 ± 2 kJ/mol  ([1,3] hydrogen shift)
→ CC/C=N\B(C)C.[H][H]: ΔE 8 ± 2 kJ/mol   activation energy 184 ± 2 kJ/mol  (loss of hydrogen)
→ C.CB/N=C\CC: ΔE -15 ± 2 kJ/mol   activation energy 206 ± 2 kJ/mol  (loss of methane)
→ CCC1[BH-](C)[NH+]1C: ΔE 22 ± 2 kJ/mol   activation energy 314 ± 2 kJ/mol

Start: C[C@H](N)[C@@](N)(O)CS
→ CC(N)C(=O)CS.N: ΔE 48 ± 2 kJ/mol   activation energy 170 ± 2 kJ/mol  (loss of ammonia)
→ CC(N)/C(N)=C/S.O: ΔE 51 ± 2 kJ/mol   activation energy 215 ± 2 kJ/mol  (loss of water)
→ CC(N)C(=N)CS.O: ΔE 57 ± 2 kJ/mol   activation energy 238 ± 2 kJ/mol  (loss of water)
→ CC(N)C(N)=O.[CH2-][SH2+]: ΔE 267 ± 2 kJ/mol   activation energy 283 ± 2 kJ/mol
→ C=CC(N)(O)CS.N: ΔE 86 ± 2 kJ/mol   activation energy 306 ± 2 kJ/mol  (loss of ammonia)
→ CCN.NC(=O)CS: ΔE 13 ± 2 kJ/mol   activation energy 336 ± 2 kJ/mol
→ C[C@H](N)C[C@@](N)(O)S: ΔE 17 ± 2 kJ/mol   activation energy 338 ± 2 kJ/mol

Start: S=C1O[C@H]2C(=S)[C@@H]12
→ S=C1C=C([S-])C=[O+]1: ΔE -126 ± 9 kJ/mol   activation energy 12 ± 2 kJ/mol  (ring opening)
→ O=C=S.S=C1C=C1: ΔE -99 ± 2 kJ/mol   activation energy 154 ± 3 kJ/mol  (retro-[2+2] cycloaddition)